Computed reactions and their energies (electronic energies, gas phase; reactants and products apart; closed-shell steps only; ±0.6 kcal/mol)

Start: B/C=C\CN.CC(=N)C(O)P

| product | reaction energy (kcal/mol) |
|---|---|
| C[C@](N)(B/C=C\CN)[C@@H](O)P | -22 |
| C/C(C=P)=[NH+]/[BH2-]/C=C\CN.O | -17 |
| B/C=C\CNC(=N)C(O)P.C | -7 |

---

Start: C/N=C1/CCC=NO1

| product | reaction energy (kcal/mol) |
|---|---|
| CN1CCC=NC1=O | -44 |
| CNC1=CCC=NO1 | 6 |
| C/N=C1/CCC(=N)O1 | -41 |

---

Start: NC1(C(F)=C=S)NO1

| product | reaction energy (kcal/mol) |
|---|---|
| Nc1o[nH]c(=S)c1F | -45 |
| N[C@]12NC(=S)[C@@]1(F)O2 | -33 |
| N[C@]12N[C@@]1(F)C(=S)O2 | -29 |
| NC1=C(F)C(=S)N1O | -16 |

---

Start: C[C@H]1OC(=O)[C@@]1(C)Br

| product | reaction energy (kcal/mol) |
|---|---|
| C/C=C(/C)Br.O=C=O | -14 |
| CC(Br)=C=O.CC=O | 38 |
| Br.C=C1C(=O)OC1C | 22 |

---

Start: C=C(P)C(C)(F)CCCC

| product | reaction energy (kcal/mol) |
|---|---|
| CCCC[C@](C)(F)[C@@H]1CP1 | -5 |
| C=C(P)C(=C)CCCC.F | 15 |
| C=C(P)/C(C)=C/CCC.F | 15 |
| CCCCC(C)(F)C(C)=P | -2 |
| C.C=CCC(C)(F)C(=C)P | 21 |
| C=C1[C@H](CCC)[C@@]1(C)F.P | 46 |

---

Start: C=C1CCC(SO)O1

| product | reaction energy (kcal/mol) |
|---|---|
| CC(=O)CCC=S=O | -8 |
| O=C1CC[CH-][S+](O)C1 | 16 |
| C=C1CC=CO1.OS | 27 |
| C=C1CCC(=S)O1.O | -9 |
| CC(=O)C/C=C/SO | 0 |

---

Start: C=C(C)C1=NSNC1(N)O

| product | reaction energy (kcal/mol) |
|---|---|
| C=C(C)/C(=N/SN)C(N)=O | -6 |
| C=C(C)c1ns[nH]c1=O.N | -7 |
| C=C(C)/C(N=S=N)=C(/N)O | 21 |
| C=C(C)c1ns[nH]c1=N.O | 7 |
| C=C(C)c1nsnc1O.N | -13 |
| C=C(C)/C=N/SNC(N)=O | -17 |

---

Start: CCCC(CS)=C(C)C

| product | reaction energy (kcal/mol) |
|---|---|
| C=C(C)C(=C)CCC.S | 18 |
| CCCC1(C(C)C)CS1 | -3 |
| C=C(C)C(=C)CS.CC | 21 |
| C=S.CCCC=C(C)C | 27 |
| CC(C)C1(CS)CCC1 | 6 |